Computed reactions, easiest found (gas phase, electronic energies; relative to separate molecules; products apart, ions in contact; closed-shell steps only; ±4 kJ/mol)

reaction, barrier, reaction energy (kJ/mol)
CNC.O=C(O)CCS(=O)(=O)Cl>>CN(C)S(=O)(=O)CCC(=O)O.Cl,76,-41
CNC.O=C(O)CCS(=O)(=O)Cl>>C[N+](C)=S(=O)(O)CCC(=O)O.[Cl-],218,101
CNC.O=C(O)CCS(=O)(=O)Cl>>CNCC(O)(O)CCS(=O)(=O)Cl,350,-18
CCCC#CC#CBr>>C=C.C=C=CC#CBr,262,133
CCCC#CC#CBr>>CC1CC1=C=C=CBr,339,38